Calculated reactions, lowest barriers found (gas phase, electronic energies; reactants and products apart; ±3 kJ/mol)

From CC(=O)O.C[Si](C)(C)Cl
- C.CC(=O)O[Si](C)(C)Cl: barrier 212 kJ/mol   reaction energy -102 kJ/mol
- CC(C)(O)O[Si](C)(C)Cl: barrier 237 kJ/mol   reaction energy -92 kJ/mol
- C[Si](C)(C)CC(=O)O.Cl: barrier 296 kJ/mol   reaction energy 108 kJ/mol